Computed activation energies (gas phase, electronic energies; relative to separate molecules; closed-shell steps only)

FC(CP)CS.NCOCl

| product | barrier (kcal/mol) | kind |
|---|---|---|
| NCO[PH2](Cl)CC(F)CS | 23.2 ± 0.8 |  |
| Cl.NCOPCC(F)CS | 48.1 ± 2.1 |  |

C=CC(N=C=O)c1ccncc1

| product | barrier (kcal/mol) | kind |
|---|---|---|
| O=C1CCC(c2ccncc2)=N1 | 64.0 ± 0.8 |  |
| C/C=C(\N=C=O)c1ccncc1 | 85.8 ± 0.8 | [1,3] hydrogen shift |

CC1=CC=NS1.S=NN1OC2=C1CC2

| product | barrier (kcal/mol) | kind |
|---|---|---|
| C=C1SN=C[C@@H]1[C@]12CC[C@H]1N(N=S)O2 | 9.9 ± 1.0 | addition |

CC(=N)C#CC(C)F

| product | barrier (kcal/mol) | kind |
|---|---|---|
| C=CC#CC(C)=N.F | 61.6 ± 0.6 | loss of hydrogen fluoride |
| C=C(N)C#CC(C)F | 67.3 ± 0.6 | [1,3] hydrogen shift |
| CC(N)=C=C1CC1F | 88.8 ± 0.7 |  |
| C#CC(C)F.CC#N | 90.6 ± 0.6 |  |
| CC1=NC/1=C/C(C)F | 91.6 ± 0.6 |  |